Calculated start, saddle point and product (gas phase, no zero-point energy; from a machine-learned potential, ±0.7 kcal/mol)

C/C=N\OC(C)PO → C/C=P\O.CCN=O

18
reactant, positions in Å
C 0.90 0.18 -2.58
C 0.11 -1.00 -2.13
N -0.16 -1.30 -0.92
O 0.42 -0.38 -0.04
C -0.11 -0.56 1.27
C 0.86 0.13 2.21
P -1.82 0.10 1.47
O -1.59 1.64 0.91
H 0.55 1.07 -2.07
H 1.96 0.05 -2.32
H 0.82 0.31 -3.65
H -0.29 -1.71 -2.84
H -0.16 -1.63 1.48
H 0.54 0.01 3.24
H 0.92 1.19 1.98
H 1.86 -0.30 2.10
H -2.31 -0.48 0.28
H -1.97 2.26 1.53

18
transition state, 50.3 kcal/mol above the reactant
C 0.26 0.38 -2.11
C -0.17 -1.00 -1.67
N 0.57 -1.78 -0.82
O 1.16 -1.04 0.08
C -0.08 -0.59 1.44
C 0.88 0.25 2.24
P -1.54 0.03 0.76
O -1.13 1.61 0.53
H 0.66 0.95 -1.28
H 1.02 0.28 -2.88
H -0.59 0.92 -2.54
H -0.65 -1.61 -2.43
H -0.20 -1.62 1.76
H 0.50 0.38 3.25
H 1.00 1.23 1.79
H 1.84 -0.24 2.28
H -1.08 -0.72 -0.78
H -1.91 2.14 0.34

18
product, 21.2 kcal/mol relative to the reactant
C 0.36 0.20 -2.07
C 0.00 -1.24 -1.81
N 0.88 -1.96 -0.85
O 1.81 -1.31 -0.45
C -0.57 -0.24 1.86
C 0.73 0.41 2.21
P -1.91 0.41 1.15
O -1.47 1.97 0.87
H 0.31 0.78 -1.15
H 1.37 0.29 -2.47
H -0.34 0.62 -2.79
H 0.04 -1.86 -2.71
H -0.69 -1.29 2.10
H 0.91 0.35 3.29
H 0.75 1.45 1.92
H 1.56 -0.11 1.73
H -1.00 -1.37 -1.39
H -2.20 2.46 0.50

Bond lengths, start to saddle to product (Å; atoms in order): O4–C5 1.43, 1.89, 3.48; P7–H17 1.41, 1.77, 3.23; C2–H17 3.46, 1.30, 1.09


FC/C=C/C=[O+]/[B-](F)(F)F → FC/C=C/C(F)OB(F)F ([1,3] shift of a group)

15
reactant, positions in Å
C 0.43 1.26 0.50
C 0.51 0.59 -0.66
C -0.06 -0.74 -0.81
O -0.71 -1.27 0.09
C 0.96 2.63 0.70
F 1.61 2.71 1.91
H -0.07 0.80 1.35
H 1.02 1.01 -1.52
H 0.08 -1.28 -1.74
H 1.66 2.91 -0.09
H 0.13 3.35 0.72
B -1.37 -2.84 -0.10
F -0.73 -3.52 0.86
F -1.01 -3.17 -1.37
F -2.68 -2.60 0.08

15
transition state, 27.7 kcal/mol above the reactant
C 0.11 1.16 0.33
C 0.63 0.30 -0.54
C 0.63 -1.13 -0.25
O 0.11 -1.57 0.86
C 0.06 2.63 0.10
F 0.51 3.29 1.23
H -0.33 0.79 1.25
H 1.10 0.62 -1.46
H 1.40 -1.73 -0.73
H 0.69 2.93 -0.74
H -0.96 2.95 -0.09
B -0.89 -2.51 0.27
F -0.49 -3.78 0.18
F -0.65 -1.85 -1.16
F -2.14 -2.28 0.66

15
product, 7.2 kcal/mol relative to the reactant
C 0.03 1.20 0.20
C 0.50 0.32 -0.67
C 0.17 -1.14 -0.64
O -0.80 -1.41 0.32
C 0.36 2.65 0.13
F 0.95 3.06 1.32
H -0.62 0.89 1.00
H 1.16 0.62 -1.47
H 1.05 -1.76 -0.49
H 1.05 2.87 -0.68
H -0.55 3.25 -0.00
B -0.99 -2.67 0.77
F -0.23 -3.67 0.39
F -0.34 -1.50 -1.87
F -1.96 -2.89 1.62

Bond lengths, start to saddle to product (Å; atoms in order): B12–F14 1.36, 1.59, 2.96; C3–F14 2.67, 1.72, 1.38


O=C(CO)Cc1ccc(F)cc1 → OC/C(O)=C\c1ccc(F)cc1 ([1,3] hydrogen shift)

21
reactant, positions in Å
C -2.19 -0.68 -0.61
C -1.69 0.66 -1.10
O -2.47 1.58 -1.24
C -0.21 0.80 -1.40
O -3.58 -0.68 -0.47
C 0.67 0.33 -0.28
C 1.34 -0.89 -0.35
C 2.12 -1.34 0.71
C 2.23 -0.55 1.83
F 2.99 -0.97 2.86
C 1.58 0.67 1.94
C 0.80 1.10 0.88
H -1.87 -1.45 -1.33
H -1.70 -0.91 0.34
H -0.01 0.22 -2.30
H -0.03 1.85 -1.64
H -3.86 0.22 -0.68
H 1.25 -1.50 -1.24
H 2.65 -2.28 0.66
H 1.69 1.26 2.84
H 0.29 2.05 0.94

21
transition state, 66.6 kcal/mol above the reactant
C -2.54 -0.16 -0.23
C -1.62 0.60 -1.11
O -2.09 1.52 -1.88
C -0.22 0.48 -1.32
O -3.72 0.54 0.10
C 0.73 0.04 -0.28
C 1.75 -0.87 -0.57
C 2.65 -1.28 0.41
C 2.51 -0.77 1.69
F 3.37 -1.17 2.64
C 1.52 0.14 2.02
C 0.64 0.55 1.02
H -2.76 -1.10 -0.76
H -2.03 -0.42 0.69
H -0.02 0.12 -2.33
H -0.82 1.68 -1.99
H -3.96 1.06 -0.67
H 1.84 -1.27 -1.57
H 3.44 -1.98 0.20
H 1.46 0.52 3.02
H -0.12 1.28 1.26

21
product, 10.7 kcal/mol relative to the reactant
C -2.38 0.04 -0.24
C -1.47 0.47 -1.35
O -2.21 0.98 -2.38
C -0.14 0.38 -1.37
O -2.84 1.14 0.54
C 0.71 -0.06 -0.26
C 1.83 -0.86 -0.51
C 2.66 -1.29 0.52
C 2.35 -0.90 1.81
F 3.15 -1.31 2.81
C 1.27 -0.10 2.10
C 0.46 0.33 1.06
H -3.22 -0.50 -0.67
H -1.85 -0.62 0.44
H 0.37 0.65 -2.29
H -1.62 1.33 -3.05
H -3.33 1.72 -0.05
H 2.05 -1.16 -1.53
H 3.52 -1.92 0.33
H 1.09 0.20 3.13
H -0.37 0.99 1.28

Bond lengths, start to saddle to product (Å; atoms in order): C4–H16 1.09, 1.51, 2.43; O3–H16 2.49, 1.29, 0.96